[1,5] hydrogen shift: 6 computed examples (electronic energies, gas phase; closed-shell steps only; ±0.03 eV)

barrier, reaction energy in eV
Nc1cc(C2CCC2)no1>>N=c1cc(C2CCC2)[nH]o1  4.76  0.73
C/C=C1\CC(C=S)=C(O)C1=S>>C/C=C1\C/C(=C/S)C(=O)C1=S  0.49  0.34
COC1CC(=S)C(C)=C1C>>COC1=C(C)C(C)=C(S)C1  2.83  0.31
C=C1CC=C/C1=N\C>>C=NC1=C(C)CC=C1  3.01  0.06
O/N=C1\N=CC1Cl>>ONC1=NC=C1Cl  3.75  1.45
NC(=O)Cc1ccco1>>NC(=O)/C=C1/C=CCO1  3.81  0.44